Calculated relative energies of isomers, kJ/mol (gas phase, electronic energies; best shapes found; ±3 kJ/mol)

isomer,energy
C=C1N[C@@](O)(OCC)N[C@H]1C,0
C/C=C1/CNC(O)(OCC)N1,8
C=CC(=C)NC(N)(O)OCC,53
C=CC(=C)[N-]C([NH3+])(O)OCC,218